Isomers, calculated energies in eV (gas phase, electronic energies; best shapes found)

CC(=O)OCC(=O)O  0.00
CC1(O)OCC(=O)O1  0.40 ± 0.01
CC(=O)OC(=O)CO  0.55 ± 0.01
CC(=O)OC=C(O)O  1.10 ± 0.01
C=C(O)OCC(=O)O  1.21 ± 0.01
C=C1OCC(O)(O)O1  1.43 ± 0.01
CC1(O)OC=C(O)O1  1.61 ± 0.02

---

C=CCCC(C)C#N  0.00
C[C@@H]1CCC[C@@H]2N=C12  1.16 ± 0.02
CC1[C]N=CCCC1  1.89 ± 0.02
C=CCC1N/C1=C\C  1.90 ± 0.02
C=CC[C@@H](C)[C@H]1C=N1  1.96 ± 0.02
C=CCC(C)C1=CN1  3.22 ± 0.02

---

C[Si](N)(Br)C=C=CO  0.00
C[SiH](N)/C(Br)=C/C=O  0.71 ± 0.02
C[SiH](N)C(Br)=C=CO  1.63 ± 0.02

---

COCOC(C)=O  0.00
CC1(O)COCO1  0.21 ± 0.01
CC(=O)COCO  0.37 ± 0.01
CO[C@@H]1O[C@]1(C)O  1.06 ± 0.01
C=C(O)OCOC  1.14 ± 0.01

---

CC(=O)NCOC(C)=O  0.00
CC(=O)OC/N=C(\C)O  0.63 ± 0.03
C=C(O)NCOC(C)=O  1.13 ± 0.03
C=C(O)OCNC(C)=O  1.14 ± 0.03

---

CCC(C)(NS)OC=O  0.00
CCC1(C)NSOCO1  0.71 ± 0.09
CCC(C)(N=S)OCO  1.62 ± 0.09